Computed reactant, transition state and product (electronic energies, gas phase; from a machine-learned potential, ±0.6 kcal/mol)

C=C=CC(C)(O)SC → C=C/C=C(/C)O.C=S

18
reactant, positions in Å
C 1.393 -1.828 1.672
C 0.408 -1.049 1.300
C -0.557 -0.281 0.869
C -0.717 0.102 -0.582
C -2.140 -0.128 -1.056
O 0.133 -0.635 -1.420
S -0.416 1.913 -0.731
C 1.340 1.956 -0.350
H 1.263 -2.901 1.725
H 2.351 -1.418 1.960
H -1.269 0.149 1.563
H -2.217 0.145 -2.106
H -2.385 -1.182 -0.941
H -2.841 0.471 -0.478
H 0.912 -0.893 -0.917
H 1.907 1.417 -1.106
H 1.535 1.544 0.639
H 1.636 3.002 -0.364

18
transition state, 37.0 kcal/mol above the reactant
C 1.639 -1.183 1.746
C 0.770 -0.381 1.138
C -0.572 -0.351 0.748
C -0.829 -0.190 -0.642
C -2.237 -0.198 -1.156
O 0.025 -0.806 -1.521
S -0.363 1.877 -0.679
C 1.284 1.795 -0.344
H 1.358 -2.174 2.078
H 2.655 -0.861 1.930
H -1.354 -0.079 1.442
H -2.256 0.171 -2.177
H -2.616 -1.220 -1.143
H -2.872 0.428 -0.534
H 0.808 -1.090 -1.035
H 1.957 1.438 -1.116
H 1.263 0.666 0.614
H 1.680 2.545 0.328

18
product, 6.7 kcal/mol relative to the reactant
C 1.637 -0.894 1.529
C 0.609 -0.037 1.647
C -0.694 -0.146 1.001
C -0.906 -0.608 -0.246
C -2.232 -0.659 -0.917
O 0.085 -1.043 -1.066
S -0.018 2.520 -0.849
C 1.423 1.999 -1.337
H 1.552 -1.828 0.990
H 2.572 -0.707 2.037
H -1.551 0.249 1.529
H -2.225 -0.013 -1.794
H -2.442 -1.675 -1.251
H -3.018 -0.336 -0.240
H 0.929 -0.891 -0.624
H 1.550 1.458 -2.269
H 0.748 0.833 2.278
H 2.318 2.162 -0.743

Bond lengths, start to saddle to product (Å; atoms in order): C4-S7 1.84, 2.12, 3.31; C8-H17 1.09, 1.48, 3.86; C2-H17 2.90, 1.27, 1.08